Calculated relative energies of isomers, kcal/mol (electronic energies, gas phase; best shapes found; ±0.6 kcal/mol)

CC1=NO[C@H](C)S[C@@H]1C < C=C1NO[C@H](C)S[C@@H]1C < CCS/C(C)=C(/C)N=O < C=CS[C@H](C)[C@@H](C)N=O
0, 10, 20, 28